Computed activation energies (gas phase, no zero-point energy; closed-shell steps only; ±0.7 kcal/mol)

reaction, barrier (kcal/mol)
CC1(C(=N)CN)CC1 -> CC1(C2(N)CN2)CC1 | 71.3
CC1(C(=N)CN)CC1 -> CC1(/C(N)=C\N)CC1 | 82.8
CC1(C(=N)CN)CC1 -> C=N.CC1CC1.[C-]#[NH+] | 102.0
NN[C@@H]([SiH3])[C@@]1(F)CC=CO1 -> F.NNC([SiH3])c1ccco1 | 45.7
NN[C@@H]([SiH3])[C@@]1(F)CC=CO1 -> N.N=C([SiH3])C1(F)CC=CO1 | 59.0
NN[C@@H]([SiH3])[C@@]1(F)CC=CO1 -> NN/C([SiH3])=C(/F)C/C=C\O | 67.2
NN[C@@H]([SiH3])[C@@]1(F)CC=CO1 -> F[C@]12C[C@H](CO1)NN[C@H]2[SiH3] | 67.3
NN[C@@H]([SiH3])[C@@]1(F)CC=CO1 -> NNC([SiH3])/C(F)=C\CC=O | 73.0
NN[C@@H]([SiH3])[C@@]1(F)CC=CO1 -> NN[C@@H]([SiH3])[C@H](F)/C=C\C=O | 73.7
NN[C@@H]([SiH3])[C@@]1(F)CC=CO1 -> FC1CC=CO1.N/N=C/[SiH3] | 108.5
C#C[C@@H](OC)[C@@](C)(NO)OC -> C#C[C@@H](OC)[C@@](C)([NH2+][O-])OC | 47.5
C#C[C@@H](OC)[C@@](C)(NO)OC -> C=C=CC(C)(NO)OC.C=O | 51.2
C#C[C@@H](OC)[C@@](C)(NO)OC -> C#CC(OC)/C(C)=N/O.CO | 53.8
C#C[C@@H](OC)[C@@](C)(NO)OC -> C#C[C-](OC)C(C)([NH2+]O)OC | 66.6
C#C[C@@H](OC)[C@@](C)(NO)OC -> COC1=CCCC1(NO)OC | 78.7
CCC(C)(F)SN -> C=C(CC)SN.F | 53.5
CCC(C)(F)SN -> C/C=C(/C)SN.F | 62.1
CCC(C)(F)SN -> C=C(F)CC.NS | 74.7